Easiest reactions found, calculated (electronic energies, gas phase; relative to separate molecules; products apart, ions in contact; closed-shell steps only)

From C=C(N)C(C)NCS
* C=C(N)C(C)[NH2+]C[S-], barrier 34 ± 1 kcal/mol; energy change 22 ± 1 kcal/mol  ([1,3] hydrogen shift)
* CC(=N)C(C)NCS, barrier 34 ± 1 kcal/mol; energy change -2 ± 1 kcal/mol
* C=NC(C)C(=C)N.S, barrier 44 ± 1 kcal/mol; energy change 17 ± 1 kcal/mol  (loss of hydrogen sulfide)
* C/C=C(/C)N.N=CS, barrier 57 ± 1 kcal/mol; energy change 12 ± 1 kcal/mol

* * *

From C[C@H]([C@@H](C)CN)[C@H](N)C=N
* C=CC(C)CN.N/C=C\N, barrier 64 ± 1 kcal/mol; energy change 24 ± 1 kcal/mol
* C=C(C)[C@@H](C)[C@H](N)C=N.N, barrier 75 ± 1 kcal/mol; energy change 13 ± 1 kcal/mol  (loss of ammonia)

* * *

From CN(P)/N=C\Cl.CPCCNO
* CN(P)NC(Cl)P(C)CCNO, barrier 45 ± 1 kcal/mol; energy change -20 ± 1 kcal/mol  (addition)

* * *

From O=NC1(O)NCOCC1=S
* NCOCC(=S)C(=O)N=O, barrier 43 ± 1 kcal/mol; energy change 14 ± 2 kcal/mol
* O=N[C@]1(O)N2COC[C@]21S, barrier 57 ± 1 kcal/mol; energy change 15 ± 1 kcal/mol
* O.O=NC1=NCOCC1=S, barrier 62 ± 1 kcal/mol; energy change 16 ± 1 kcal/mol  (loss of water)
* C=NC(O)(N=O)C(=S)CO, barrier 63 ± 1 kcal/mol; energy change 8 ± 1 kcal/mol
* O=NC1(O)NCOC=C1S, barrier 64 ± 1 kcal/mol; energy change -7 ± 1 kcal/mol  ([1,3] hydrogen shift)

* * *

From CC(C)[Si](C)(C)C=S
* CC(C)C1S[Si]1(C)C, barrier 61 ± 1 kcal/mol; energy change -19 ± 1 kcal/mol
* C.CC(C)[Si](C)=C=S, barrier 96 ± 2 kcal/mol; energy change 49 ± 1 kcal/mol  (loss of methane)

* * *

From COC(F)N(C)N
* CN(C)N.O=CF, barrier 62 ± 1 kcal/mol; energy change 5 ± 1 kcal/mol
* C=NC(F)OC.N, barrier 74 ± 1 kcal/mol; energy change -5 ± 1 kcal/mol  (loss of ammonia)

* * *

From CC(Br)SC=S.OB1OCC1=S
* C[C@H](Br)S[C@H](S)OB1OCC1=S, barrier 37 ± 1 kcal/mol; energy change -2 ± 1 kcal/mol  (addition)
* C[C@H](Br)S[C@@H](S)OB1OCC1=S, barrier 39 ± 1 kcal/mol; energy change -5 ± 1 kcal/mol  (addition)
* C[C@](Br)(SC=S)[C@@]1(S)COB1O, barrier 64 ± 1 kcal/mol; energy change -24 ± 1 kcal/mol  (addition)

* * *

From C=NCC(C)C.OC1(O)CCO1
* CC(C)CNCOC1(O)CCO1, barrier 32 ± 1 kcal/mol; energy change -13 ± 1 kcal/mol  (addition)

* * *

From NC[C@H](N)C[C@H](F)C(=O)Br
* F.NCC(N)/C=C/C(=O)Br, barrier 65 ± 1 kcal/mol; energy change 8 ± 1 kcal/mol  (loss of hydrogen fluoride)
* C=C(N)CN.O/C(Br)=C/F, barrier 69 ± 1 kcal/mol; energy change 42 ± 1 kcal/mol
* CC(F)C(=O)Br.N=CCN, barrier 106 ± 1 kcal/mol; energy change 19 ± 1 kcal/mol

* * *

From C=C(C#N)CO.C=C(O)N1CO1
* C=C(CO)C(=N)CC(=O)N1CO1, barrier 21 ± 1 kcal/mol; energy change -23 ± 1 kcal/mol  (addition)

* * *

From C=C([SiH2]P)C(C)F
* C=C=CC.F[SiH2]P, barrier 41 ± 1 kcal/mol; energy change -6 ± 1 kcal/mol
* C=CC(=C)[SiH2]P.F, barrier 58 ± 1 kcal/mol; energy change 12 ± 1 kcal/mol  (loss of hydrogen fluoride)
* C/C=C(\CF)[SiH2]P, barrier 65 ± 1 kcal/mol; energy change 2 ± 1 kcal/mol  ([1,3] shift of a group)

* * *

From CPN[C@]1(C)CC[C@@]1(N)Br
* CPNC1(C)CCC1=[NH2+].[Br-], barrier 22 ± 1 kcal/mol; energy change 11 ± 1 kcal/mol  (dissociation)